Calculated reactions (gas phase, no zero-point energy; relative to separate molecules; closed-shell steps only; from a machine-learned potential)

{
  "reactant": "CC1=C(C)O[C@@H]([C@@H](O)F)C1",
  "reactions_kcal_mol": [
    {
      "product": "CC1=C(C)OC(C=O)C1.F",
      "barrier": 48,
      "error": 1,
      "type": "loss of hydrogen fluoride"
    },
    {
      "product": "CC1=C(C)O/C(=C/O)C1.F",
      "barrier": 65,
      "error": 1,
      "type": "loss of hydrogen fluoride"
    },
    {
      "product": "CC(=O)/C(C)=C\\CC(O)F",
      "barrier": 72,
      "error": 1
    },
    {
      "product": "C=C=C(C)C[C@@H](O)[C@@H](O)F",
      "barrier": 87,
      "error": 1
    },
    {
      "product": "CC1=C(C)O/C(=C\\F)C1.O",
      "barrier": 88,
      "error": 1,
      "type": "loss of water"
    },
    {
      "product": "CC1=C(C)OCC1.O=CF",
      "barrier": 96,
      "error": 1
    }
  ]
}
{
  "reactant": "C=CCC=C.ClCBC1=CC1",
  "reactions_kcal_mol": [
    {
      "product": "C=C/C=C\\CC1(BCCl)CC1",
      "barrier": 18,
      "error": 1,
      "type": "addition"
    },
    {
      "product": "C=CC[C@@H](C)[C@H]1C=C1BCCl",
      "barrier": 84,
      "error": 1,
      "type": "addition"
    }
  ]
}
{
  "reactant": "CC1=C2CC=CN1O2",
  "reactions_kcal_mol": [
    {
      "product": "CC1=NC=CCC1=O",
      "barrier": 7,
      "error": 1,
      "type": "ring opening"
    }
  ]
}
{
  "reactant": "OC(C=S)OC#CNCS",
  "reactions_kcal_mol": [
    {
      "product": "O=C=C(NCS)S/C=C/O",
      "barrier": 9,
      "error": 1,
      "type": "[3,3] sigmatropic shift"
    },
    {
      "product": "O=C=CNCS.O=CC=S",
      "barrier": 21,
      "error": 1
    },
    {
      "product": "O[C@@H](C=S)O[C@H]1[C]NCS1",
      "barrier": 22,
      "error": 1
    },
    {
      "product": "C=NC#COC(O)C=S.S",
      "barrier": 49,
      "error": 1,
      "type": "loss of hydrogen sulfide"
    }
  ]
}
{
  "reactant": "CS[Si]1(C)CS1",
  "reactions_kcal_mol": [
    {
      "product": "C[Si]1(CS)CS1",
      "barrier": 56,
      "error": 1
    },
    {
      "product": "C=[Si](C)SSC",
      "barrier": 59,
      "error": 2
    },
    {
      "product": "C=[Si](CS)SC",
      "barrier": 66,
      "error": 1
    },
    {
      "product": "CS[SiH](C)C=S",
      "barrier": 73,
      "error": 1
    },
    {
      "product": "C[Si]1(C)SCS1",
      "barrier": 80,
      "error": 1
    },
    {
      "product": "C.C[Si](=S)C=S",
      "barrier": 80,
      "error": 2,
      "type": "loss of methane"
    },
    {
      "product": "C=[Si](SC)SC",
      "barrier": 80,
      "error": 1
    }
  ]
}
{
  "reactant": "CC[C@@](C)(CCl)[C@@H](C)C[SiH2]N",
  "reactions_kcal_mol": [
    {
      "product": "CCC(C)(C)[C@@H](C)C[Si@H](N)Cl",
      "barrier": 66,
      "error": 1
    },
    {
      "product": "C.CCC(C)(/C=C/[SiH2]N)CCl",
      "barrier": 90,
      "error": 2,
      "type": "loss of methane"
    },
    {
      "product": "C=C(CCl)C(C)C[SiH2]N.CC",
      "barrier": 115,
      "error": 1,
      "type": "loss of ethane"
    }
  ]
}